Calculated relative energies of isomers, kcal/mol (gas phase, no zero-point energy; best shapes found; ±0.6 kcal/mol)

| isomer | energy |
|---|---|
| CC(=O)C/C(O)=C/F | 0.0 |
| C=C(O)C(F)C(C)=O | 1.3 |
| C[C@]1(O)CC(=O)[C@H]1F | 6.0 |

| isomer | energy |
|---|---|
| C#CC1(C)C=CN(CC)C1 | 0.0 |
| C#C[C@]1(C)C[C@H]1/C=N\CC | 15.9 |
| C#C[C@]1(C)[C@H]2CN(CC)[C@H]21 | 34.7 |